Computed reactions and their energies (electronic energies, gas phase; reactants and products apart; closed-shell steps only; ±2 kJ/mol)

Start: N/C=C\CC(F)S
1. N[C@H]1CC[C@H](F)S1; reaction energy -66 kJ/mol
2. F.N/C=C\CC=S; reaction energy +51 kJ/mol  (loss of hydrogen fluoride)
3. C=CCN.FC=S; reaction energy +123 kJ/mol
4. F.N/C=C\C=C\S; reaction energy +45 kJ/mol  (loss of hydrogen fluoride)
5. NC[C@H]1C[C@H](F)S1; reaction energy +6 kJ/mol
6. N=CCCC(F)S; reaction energy +7 kJ/mol  ([1,3] hydrogen shift)
7. N/C=C\C=C\F.S; reaction energy +86 kJ/mol  (loss of hydrogen sulfide)

* * *

Start: NCC(Br)CF.NNCCN=S
1. NNCCNSNCC(Br)CF; reaction energy -119 kJ/mol  (addition)

* * *

Start: CC(O)(F)CON
1. CC(=O)CON.F; reaction energy +42 kJ/mol  (loss of hydrogen fluoride)
2. C=C(O)CON.F; reaction energy +93 kJ/mol  (loss of hydrogen fluoride)
3. C/C(O)=C\ON.F; reaction energy +95 kJ/mol  (loss of hydrogen fluoride)
4. C=C(F)CON.O; reaction energy +111 kJ/mol  (loss of water)

* * *

Start: COCC1(Br)CC1
1. C=C(CBr)COC; reaction energy -33 kJ/mol
2. Br.COC=C1CC1; reaction energy +114 kJ/mol  (loss of hydrogen bromide)
3. Br.COCC1=CC1; reaction energy +190 kJ/mol  (loss of hydrogen bromide)
4. C/C=C(/Br)COC; reaction energy -26 kJ/mol
5. C=CC(Br)COC; reaction energy -25 kJ/mol
6. CC/C(Br)=C/OC; reaction energy -39 kJ/mol
7. C=C(Br)CCOC; reaction energy -29 kJ/mol
8. BrCC1=CC1.CO; reaction energy +171 kJ/mol  (loss of methanol)

* * *

Start: C#CC1(NS)CC1
1. S[NH+]1C=[C-]C12CC2; reaction energy +260 kJ/mol  (ring closure (ring of 4))
2. C=C1N(S)C12CC2; reaction energy +65 kJ/mol
3. C#C.SN=C1CC1; reaction energy +139 kJ/mol  (loss of acetylene)

* * *

Start: C=C1CC=C1O.CC(=O)/C=N\N
1. C[C@]1(/C=N\N)OCC2=C(O)[C@@H]1C2; reaction energy +98 kJ/mol  ([4+2] cycloaddition)
2. CC(=O)[C@H]1CC2=C(O)[C@@H](C2)N1N; reaction energy +103 kJ/mol  ([4+2] cycloaddition)

* * *

Start: CNC1(O)CN1C
1. C/N=C(\O)CNC; reaction energy -84 kJ/mol
2. CN.CN1CC1=O; reaction energy +74 kJ/mol  (loss of methylamine)
3. CNC(=O)N(C)C; reaction energy -170 kJ/mol
4. C/N=C1\CN1C.O; reaction energy +82 kJ/mol  (loss of water)

* * *

Start: CC1=C(C)N=C(CN)C1
1. CC1=CC(CN)N=C1C; reaction energy -5 kJ/mol  ([1,5] hydrogen shift)
2. CC1=NC(CN)=CC1C; reaction energy +8 kJ/mol  ([1,5] hydrogen shift)
3. CC1=C(C)NC2(CN2)C1; reaction energy +84 kJ/mol
4. CC1=C(C)N/C(=C/N)C1; reaction energy +28 kJ/mol  ([1,3] hydrogen shift)
5. C=C1CC(CN)N=C1C; reaction energy +10 kJ/mol  ([1,5] hydrogen shift)